Computed reactions, easiest found (electronic energies, gas phase; products apart; closed-shell steps only)

Start: CCON1CCC=C([SiH3])C1
- CCO.[SiH3]C1=CC2CN2C1: reaction energy 3 ± 3 kJ/mol, barrier 307 ± 9 kJ/mol  (loss of ethanol)
- CCO.[SiH3]C1=CCC=NC1: reaction energy -76 ± 3 kJ/mol, barrier 311 ± 3 kJ/mol  (loss of ethanol)

* * *

Start: C/C=C/SCOCF
- C[C@H](F)[C@H]1COCS1: reaction energy -69 ± 2 kJ/mol, barrier 277 ± 3 kJ/mol
- CC(C=S)COCF: reaction energy -6 ± 2 kJ/mol, barrier 285 ± 9 kJ/mol  ([1,3] shift of a group)
- C/C=C/SC.O=CF: reaction energy -20 ± 2 kJ/mol, barrier 295 ± 2 kJ/mol
- C=O.CC(C=S)CF: reaction energy 67 ± 2 kJ/mol, barrier 364 ± 2 kJ/mol  (loss of formaldehyde)
- CC[C@H]1SCO[C@H]1F: reaction energy -88 ± 2 kJ/mol, barrier 407 ± 3 kJ/mol